Calculated relative energies of isomers, kcal/mol (gas phase, no zero-point energy; best shapes found; machine-learned potential, ±0.8 kcal/mol)

CC1(Cl)CC(=O)C=C1CCl < CC(C)(Cl)/C(C=C=O)=C\Cl < CC(C)(Cl)C(=C=C=O)CCl
0.0, 29.3, 38.9

CC1CCC(N)=N1 < CC1CC=C(N)N1 < C/C=N/C(=N)CC < C[C@H]1C(N)=N[C@H]1C < C=C/C(N)=N\CC < C/C=C(N)\N=C\C < C=CN/C(N)=C\C < CC/N=C1\NC1C
0.0, 13.2, 19.1, 22.7, 23.3, 26.3, 28.9, 49.4

O=C1C[C@@H]2C[C@@H](S)OC[C@H]2N1 < NC(=O)C[C@H]1C=CO[C@H](S)C1 < NC(=O)CC(CC=O)CC=S < CC(/C=C\OC=S)CC(N)=O < N=C(O)C[C@H]1C=CO[C@H](S)C1 < NC(=O)CC(/C=C\O)CC=S
0.0, 6.5, 10.9, 16.7, 17.8, 20.1

O=C1CCCC1c1ccc(F)cc1 < C=CC(C(C)=O)c1ccc(F)cc1 < CCCC(=C=O)c1ccc(F)cc1 < O=C[C@H]1CC[C@H]1c1ccc(F)cc1 < FC1=C[C@H]2O[C@@H]3CCCC3=C2C=C1 < FC1=C[C@H]2OC3=C(CCC3)[C@@H]2C=C1 < O=C1CCCC1C1=CCC(F)=C=C1
0.0, 16.9, 19.3, 25.3, 42.6, 48.7, 74.0